Calculated reactions (gas phase, electronic energies; from a machine-learned potential)

reaction, barrier (kcal/mol)
CC(C)(C=S)CS>>CC1(C)CSC1S,37.0 ± 0.5
CC(C)(C=S)CS>>C=S.CC(C)=CS,37.6 ± 0.5
CC(C)(C=S)CS>>CC1(C)[CH-][SH+]SC1,43.7 ± 2.1
CC(C)(C=S)CS>>C=C(C)CS.C=S,66.7 ± 2.1
CC[C@@]1(C(=S)Cl)B[C@H]1F>>B/C(F)=C(\CC)C(=S)Cl,26.2 ± 0.6
CC[C@@]1(C(=S)Cl)B[C@H]1F>>B=C(F)/C(CC)=C(\S)Cl,29.5 ± 0.6
CC[C@@]1(C(=S)Cl)B[C@H]1F>>C=C.FC1[BH-]=C1C(=[SH+])Cl,53.8 ± 0.6
C=C=C=C(CF)NC(C)N>>CC#CC(=N)CF.CC=N,42.9 ± 0.7
C=C=C=C(CF)NC(C)N>>C=C=C/C(CF)=N/C(C)N,55.1 ± 0.7
C[C@@]12C=C[C@@H]1CCCO2>>C/C1=C\C=C/CCCO1,34.7 ± 0.4
C[C@@]12C=C[C@@H]1CCCO2>>CC1=CCC1CCC=O,45.8 ± 0.4
C[C@@]12C=C[C@@H]1CCCO2>>C=CCOC1(C)C=CC1,59.7 ± 0.4
C[C@@]12C=C[C@@H]1CCCO2>>C=CC[C@H]1C=C[C@@]1(C)O,77.7 ± 0.4
C[C@@]12C=C[C@@H]1CCCO2>>C[C@]12OC[C@@H]3C[C@H]1C[C@@H]32,96.0 ± 0.4
COBCN(C)C(F)SC>>CO[BH-](F)C/[N+](C)=C\SC,8.9 ± 0.7
C=C(CN)CS>>CC1(CN)CS1,50.4 ± 0.4
C=C(CN)CS>>C/C(=C\S)CN,53.6 ± 0.4
C=C(CN)CS>>NCC1(S)CC1,71.5 ± 2.1
C=C(CN)CS>>C/C(=C/S)CN,78.3 ± 0.4
C=C(CN)CS>>C=CCS.C=N,106.9 ± 0.4